Computed reactions, easiest found (gas phase, no zero-point energy; products apart; closed-shell steps only; ±0.03 eV)

Start: OB(O)[C@H]1CC[C@@H](F)C1
  F.OB(O)C1C=CCC1   energy change 0.54 eV, barrier 2.49 eV
  F.OB(O)C1CC=CC1   energy change 0.58 eV, barrier 2.67 eV
  FC1CC=CC1.OBO   energy change 1.21 eV, barrier 2.80 eV

Start: N#C[C@H]1CC[C@@H](CO)C1
  C=C1CCC(C#N)C1.O   energy change 0.46 eV, barrier 3.17 eV
  C#N.OCC1C=CCC1   energy change 1.25 eV, barrier 3.92 eV
  C=CC(CO)CC=C=N   energy change 1.96 eV, barrier 3.93 eV
  C=O.N#CC1CCCC1   energy change 0.88 eV, barrier 4.16 eV
  N=C1[C@@H]2C[C@H](CO)[C@H]1C2   energy change 1.33 eV, barrier 4.74 eV